Calculated reaction energies (gas phase, no zero-point energy; products apart; closed-shell steps only)

From CC(N)(N)C1=CC1=S

| product | reaction energy (kJ/mol) | kind |
|---|---|---|
| C[C@]1(N)N[C@]12C=C2S | 124 ± 2 |  |
| CC(=N)C1=CC1=S.N | 58 ± 2 | loss of ammonia |
| CC(N)(N)C12C=C1S2 | 136 ± 2 | ring closure (ring of 3) |
| CC(N)(N)C1=C=C1S | 115 ± 2 | [1,3] hydrogen shift |
| NC1(N)CC12C=C2S | 128 ± 2 |  |

From CCC1CC=NSC1

| product | reaction energy (kJ/mol) | kind |
|---|---|---|
| CCC(C=S)CC=N | 58 ± 2 |  |
| CCC(C)/C=C\N=S | 131 ± 9 |  |
| C[C@H]1[C@@H]2CSN[C@H]1C2 | 72 ± 2 |  |